Addition, calculated (gas phase, no zero-point energy; relative to separate molecules; closed-shell steps only; from a machine-learned potential)

barrier, reaction energy in kcal/mol
Cc1ncns1.N=C=C1NN1>>CC1=NC(C(=N)C2=NN2)NS1  27.9 ± 0.8  -14.3 ± 0.8
C=N/C(O)=C/Br.CNC1(S)CC1>>O/C(CBr)=N/CCNC1(S)CC1  57.2 ± 0.8  -30.1 ± 0.8
N#CC(=O)SO.N=C=CC(N)S>>N=C(/C=C(\N)S)/N=C/C(=O)SO  31.9 ± 0.8  -35.6 ± 0.8
FC1=CON1.[C-]#[N+]C(=O)SN>>NS/C(O)=N/[C]N1OC=C1F  34.2 ± 0.8  2.4 ± 0.8
C/C=C(\O)P.C=CC(S)SC>>CS[C@H](S)CC[C@@H](C)C(=O)P  28.5 ± 0.8  -33.6 ± 0.8
C=C1C[Si]1(C)Cl.N=C(CF)N=O>>C[Si@]1(Cl)C=C1C[C@](N)(CF)N=O  21.1 ± 0.9  -33.7 ± 0.9
C/C=C(\O)P.C=CC(S)SC>>CS[C@H](S)[C@H](C)[C@H](C)C(=O)P  30.7 ± 0.8  -33.1 ± 0.8
C=NCSCN.CC(F)C=O>>C[C@H](F)[C@@H](O)C/N=C/SCN  29.6 ± 0.8  -29.6 ± 0.8
COC1=CPC1.ClC1=CCOC1>>COC1=CP[C@H]1[C@H]1COC[C@@H]1Cl  36.0 ± 0.8  -26.4 ± 0.8
CC(F)(F)C#N.ClC1C=CC1>>CC(F)(F)C(=N)C1C=C(Cl)C1  32.3 ± 0.8  -19.1 ± 0.8
N#CN1NN=C1N.O=NC1OC1=O>>N#CN1NNC1(N)O/N=C1/OC1=O  26.3 ± 0.9  -13.9 ± 0.9
C=C(CO)CF.N/C=N\CPN>>N=CN(CPN)CC(CO)CF  53.8 ± 0.8  -19.5 ± 0.8
C=C(CO)CF.N/C=N\CPN>>NP/C=N/[C@H](N)C[C@H](CO)CF  37.0 ± 0.8  -18.3 ± 0.8
FNC1(F)CS1.O=C=C(Cl)C=S>>O=C(/C(Cl)=C\S)N(F)C1(F)CS1  0.0 ± 0.8  -27.0 ± 0.8
C#CC#CN=C.NO[C@H]1O[C@@H]1F>>C=NC=C=C=C[C@]1(ON)O[C@@H]1F  68.8 ± 0.8  -32.7 ± 0.8
C/N=C(\N)CS.C=COC=C>>C=COCCN(C)C(=N)CS  50.8 ± 0.8  -15.8 ± 0.8
COC1=CPC1.ClC1=CCOC1>>COC1=CP[C@H]1[C@]1(Cl)CCOC1  38.2 ± 0.8  -27.5 ± 0.8
CC1([SiH3])CN1.CC1C=CC=N1>>C[C@H]1CC=CN1[SiH2][C@]1(C)CN1  34.4 ± 0.8  -36.0 ± 0.8
C#CC1NS1.O=C1CSC1O>>O[C@H]1SC[C@@]1(O)C=C=C1NS1  35.2 ± 0.8  -7.9 ± 0.8
C#CC#CN=C.NO[C@H]1O[C@@H]1F>>C#CC=C=NC[C@]1(F)O[C@@H]1ON  59.1 ± 0.9  -35.2 ± 0.8
C=C(O)NCN.NCC1=C(Cl)N1>>NC/N=C(\O)C[C@]1(Cl)N[C@H]1CN  13.3 ± 0.8  -78.2 ± 0.8
C=C(CC)N=S.PCS/C=C\S>>C=C(CC)NSC(C=S)SCP  15.6 ± 2.2  -34.5 ± 2.2